Calculated relative energies of isomers, kcal/mol (gas phase, electronic energies; best shapes found; machine-learned potential)

| isomer | energy |
|---|---|
| C=C1CSN/C(=N\C)N1 | 0.0 |
| C=N/C(=N\S)NC(=C)C | 17.0 ± 2.1 |
| C=C(C)N/C(N=S)=N/C | 33.0 ± 2.1 |
| C=C(C)[N-]/C(N=[SH+])=N/C | 61.9 ± 2.1 |

| isomer | energy |
|---|---|
| CC1(Cl)C=CCCO1 | 0.0 |
| ClCC1C=CCCO1 | 7.5 ± 0.6 |
| C=C/C=C\C(C)(O)Cl | 12.8 ± 0.6 |
| C=C(Cl)/C=C\CCO | 21.5 ± 0.6 |